Computed reactions and their energies (gas phase, no zero-point energy; products apart; closed-shell steps only; ±0.6 kcal/mol)

product, reaction energy (kcal/mol)

Start: CC[C@](C)(OC)[C@H](C)Cl
C=CC(C)(CC)OC.Cl	20.1  (loss of hydrogen chloride)
C=C(CC)C(C)Cl.CO	17.4  (loss of methanol)
C/C=C(/C)C(C)Cl.CO	15.9  (loss of methanol)
C=C(CC)OC.CCCl	19.3
C/C=C(/C)OC.CCCl	22.0

* * *

Start: C=C[C@H](C(=N)F)[C@@H](C)NC
C=C[C@H](C#N)[C@@H](C)NC.F	2.9  (loss of hydrogen fluoride)
C/C=C/C(=N)F.C=CNC	15.5
C#C.CNC(C)/C=C(/N)F	47.1  (loss of acetylene)
C.C=CC(/C=N/C)C(=N)F	13.7  (loss of methane)

* * *

Start: CN=C=NNOC1=CC1
C/N=C(/N=N)C1CC1=O	-60.9  ([3,3] sigmatropic shift)
C=CC(=O)NN=C=NC	-96.5

* * *

Start: CC[C@](O)(OF)[C@@H](C)F
CCOC(=O)C(C)F.F	-76.8  (loss of hydrogen fluoride)
CCC(=O)C(C)F.OF	14.4
CC[C@@](F)(OO)[C@@H](C)F	-18.8
C/C=C(\O)C(C)F.OF	23.8
CC/C(O)=C(/C)F.OF	27.6
C=CC(O)(CC)OF.F	15.2  (loss of hydrogen fluoride)